Isomers by computed energy, eV (electronic energies, gas phase; best shapes found; machine-learned potential, ±0.03 eV)

C=C=C(C)CNC(C)=O < C#C[C@]1(C)CN[C@@H](C)O1 < C#CC(=C)CNC(C)O < C#CC(C)(O)CNC=C < CC1=C=COC(C)NC1 < C#CC(C)(CN)OC=C < CC1OC2(C)[C-]=C[NH+]1C2
0.00, 0.90, 1.37, 1.41, 1.44, 1.78, 2.93

---

CC([O-])(O)CCC#N < CC(O)(O)C[CH-]C#N < CC(O)(O)[CH-]CC#N < [CH2-]C(O)(O)CCC#N
0.00, 0.37, 1.37, 1.41

---

N#C/C=C(/[O-])CC(F)(F)F < N#CC/C([O-])=C/C(F)(F)F < N#C[CH-]/C(O)=C/C(F)(F)F < [C-]#[N+]C/C([O-])=C/C(F)(F)F
0.00, 0.35, 0.84, 1.37

---

C[C@H]1SS[C@]2(Br)OCCC[C@H]12 < CCSSC1(Br)C=CCCO1 < C=C/C=C\C(O)(Br)SSCC
0.00, 0.55, 1.00

---

C#C[C@H]1SC=CO[C@@H]1Br < C#C/C(=C\Br)SCC=O < Br[C@H]1C2=C=CO[C@@H]1CS2 < Br[C@H]1O[C@H]2C=C=C1SC2
0.00, 0.19, 1.07, 1.12

---

NCCC#CC(=O)O < NCC=C=C=C(O)O < NC1CC1=C=C(O)O
0.00, 1.37, 1.94